Calculated reactions, lowest barriers found (gas phase, electronic energies; relative to separate molecules; ±0.8 kcal/mol)

reactant: C=C1PO/C1=C\S.CC1=C2OC12
product: CC1=CO[C@]12C[C@]21PO/C1=C\S
reaction energy: -67.5 kcal/mol
barrier: -3.7 kcal/mol